[3+2] cycloaddition, calculated reaction energy (gas phase, electronic energies; relative to separate molecules; ±0.7 kcal/mol)

reaction energy in kcal/mol
C=C(C)[SiH2]Cl.O=[O+][O-]>>CC1([SiH2]Cl)COOO1  -53.1
CC#C[SiH2]Cl.O=[O+][O-]>>CC1=C([SiH2]Cl)OOO1  -57.6
C=[O+][O-].Nc1ccc([SiH2]Cl)cc1>>NC1=C[C@@H]2COO[C@]2([SiH2]Cl)C=C1  -28.4
C#CC[SiH2]Cl.O=[O+][O-]>>Cl[SiH2]CC1=COOO1  -61.9
C=[N+](C)[O-].CC#C[SiH2]Cl>>CC1=C([SiH2]Cl)ON(C)C1  -36.6
C=[O+][O-].Nc1ccc([SiH2]Cl)cc1>>N[C@@]12C=CC([SiH2]Cl)=C[C@@H]1OOC2  -27.0
C#CC[SiH2]Cl.C=[N+](C)[O-]>>CN1CC(C[SiH2]Cl)=CO1  -43.9
C=[N+]=[N-].Cl[SiH2]c1ccco1>>Cl[SiH2]C1=C[C@@H]2CN=N[C@@H]2O1  -20.8
C=[N+]=[N-].COc1ccc([SiH2]Cl)cc1>>CO[C@@]12C=CC([SiH2]Cl)=C[C@@H]1N=NC2  -1.6
Cl[SiH2]c1cccs1.[N-]=[N+]=N>>Cl[SiH2][C@@]12NN=N[C@@H]1C=CS2  -2.6